Calculated reactions (gas phase, electronic energies; relative to separate molecules; ±3 kJ/mol)

From C=[N+]=[N-].O=C(F)CC1CO1

| product | barrier (kJ/mol) |
|---|---|
| F[C@@]1(C[C@H]2CO2)CN=NO1 | 63 |
| N#N.O=C(CF)CC1CO1 | 109 |
| C=NN=C.O=CCC(=O)F | 162 |
| C=NN[C@@H]1O[C@H]1CC(=O)F | 250 |

From C=[N+]=[N-].CC(=O)CC(=O)F

| product | barrier (kJ/mol) |
|---|---|
| CC(=O)CC1(F)CO1.N#N | 60 |
| CC(=O)CC1(F)CN=NO1 | 73 |
| CC1(CC(=O)F)N=NCO1 | 74 |
| CC(=O)CC1(F)N=NCO1 | 91 |
| C#[N+][N-]C(C)(O)CC(=O)F | 160 |
| C#[N+][N-]C(O)(F)CC(C)=O | 188 |
| CC(=O)C(CN=N)C(=O)F | 218 |